Reactions found by calculation (electronic energies, gas phase; products apart; ±2 kJ/mol)

ClCN([NH2:1])[CH:2]1CC[O:3]1 → ClC[N+](=[NH:1])[CH-:2]CC[OH:3] (rearrangement): broken N1–H4, C2–O3; formed O3–H4; Ea = 166 kJ/mol, reaction energy +44 kJ/mol

NN(CCl)[CH:1]1[CH2:2][CH2:3][O:4]1 → NN(CCl)[CH:1]=[CH2:2].[CH2:3]=[O:4] (retro-[2+2] cycloaddition): broken C1–O4, C2–C3; Ea = 190 kJ/mol, reaction energy +54 kJ/mol

NN(CCl)[CH:1]1[CH2:2][CH2:3][O:4]1 → NN(CCl)[CH:1]=[O:4].[CH2:2]=[CH2:3] (retro-[2+2] cycloaddition): broken C1–C2, C3–O4; Ea = 219 kJ/mol, reaction energy -18 kJ/mol

Cl[CH2:2]N(C1CCO1)[NH2:1] → Cl[CH-:2]N(C1CCO1)[NH3+:1] ([1,3] hydrogen shift): broken C2–H3; formed N1–H3; Ea = 296 kJ/mol, reaction energy +284 kJ/mol

N[N:1](CCl)[CH:2]1OC[CH2:3]1 → C1O[CH:2]=[CH:3]1.N[NH:1]CCl (fragmentation): broken N1–C2, C3–H4; formed N1–H4; Ea = 323 kJ/mol, reaction energy +136 kJ/mol